[1,3] hydrogen shift, calculated reaction energy (electronic energies, gas phase; closed-shell steps only; from a machine-learned potential)

(reaction energy; kcal/mol)
O=c1cc(-c2cccs2)[nH]c(=O)[nH]1 → O=c1cc(-c2cccs2)nc(O)[nH]1: 8.4 ± 0.9
CNC(C)=O → C/N=C(\C)O: 13.2 ± 0.3
CC(=O)NCC1CC1 → C/C(O)=N\CC1CC1: 13.8 ± 0.6
CNC(=O)CC(F)F → C/N=C(/O)CC(F)F: 14.3 ± 0.6
CC(=O)NCOc1ccccc1 → C/C(O)=N\COc1ccccc1: 13.4 ± 0.8
O=C1NC(=O)C(CCO)N1 → O=C1N=C(O)C(CCO)N1: 16.6 ± 0.7
OC1=CCCN1O → O=C1CCCN1O: -22.6 ± 0.5
O=C1NC(=O)C(B(O)O)N1 → O=C1NC(O)=NC1B(O)O: 16.2 ± 0.7
CS(=O)C1NC(=O)NC1=O → CS(=O)C1N=C(O)NC1=O: 16.4 ± 0.7
O=C(CP(=O)(O)O)NCCl → O=P(O)(O)/C=C(/O)NCCl: 16.6 ± 0.7
CCCNC(=O)CS → CCCN/C(O)=C\S: 21.7 ± 0.6
CC(=O)NCC(=O)NCC(=O)O → CC(=O)N/C=C(/O)NCC(=O)O: 28.8 ± 0.8
O=C(CBr)NCC(F)F → O/C(=C/Br)NCC(F)F: 25.9 ± 0.6
CNC(=O)CC=O → CNC(=O)/C=C/O: 6.0 ± 0.5
CC[C@@H](C)C1=N[C@@H](Cl)NS1 → CC/C(C)=C1\NC(Cl)NS1: 10.1 ± 0.7